Substituent effects on [R]NC(=O)NO ([1,3] hydrogen shift), computed (electronic energies, gas phase; closed-shell steps only; lowest routes found; from a machine-learned potential, ±0.6 kcal/mol)

R = 2-furyl: O=C(NO)Nc1ccco1 → [O-]/C(=N\c1ccco1)[NH2+]O

R,barrier relative to R = H / kcal/mol,reaction energy / kcal/mol
ethynyl,-7,+17
2-furyl,-3,+18
H,0,+25
methoxymethyl,+1,+26
acetyl,+3,+22
(R = H: 50 kcal/mol)